Calculated barriers (electronic energies, gas phase; relative to separate molecules; closed-shell steps only)

reaction, barrier (kcal/mol)
C/C(=C/O)NN -> CC(=N)C=O.N | 29.0 ± 0.4
C/C(=C/O)NN -> C=C(C=O)NN.[H][H] | 93.2 ± 0.5
N=C1C=NC(Cl)OC1 -> N=C1COC=NC1Cl | 38.3 ± 0.6
N=C1C=NC(Cl)OC1 -> NC1=COC(Cl)N=C1 | 71.8 ± 0.6
N=C1C=NC(Cl)OC1 -> N=C(/C=N\C=O)CCl | 72.1 ± 0.6
N=C1C=NC(Cl)OC1 -> NC1=CN=C(Cl)OC1 | 74.9 ± 0.6
N=C1C=NC(Cl)OC1 -> N=C(C=O)C/N=C/Cl | 82.6 ± 0.6
CC(N)N1CC1=O -> CC=N.OC1=NC1 | 30.0 ± 0.5
CC(N)N1CC1=O -> CC=N.CN=C=O | 40.9 ± 0.5
CC(N)N1CC1=O -> CC(=O)/N=C(\C)N | 46.9 ± 2.1
CC(N)N1CC1=O -> CC(N)/N=C/C=O | 62.2 ± 0.5
B/C(=C\S)CC1=C[C@@H](O)[C@H]1C -> B/C(=C\S)CC(=C/C)/C=C/O | 32.0 ± 0.8
B/C(=C\S)CC1=C[C@@H](O)[C@H]1C -> B/C(=C\S)CC(/C=C\O)=C\C | 40.8 ± 0.8
B/C(=C\S)CC1=C[C@@H](O)[C@H]1C -> B[C@]1(CS)C[C@]12C=C(O)[C@H]2C | 58.4 ± 0.8
B/C(=C\S)CC1=C[C@@H](O)[C@H]1C -> B/C(=C\S)CC(=C)C(C)C=O | 73.5 ± 0.8
B/C(=C\S)CC1=C[C@@H](O)[C@H]1C -> B[C@]1(CS)C/C1=C1/[C@@H](O)[C@H]1C | 94.7 ± 0.8
C/C=C\C(=O)CCCC -> C=C/C=C(\O)CCCC | 32.4 ± 0.4
C/C=C\C(=O)CCCC -> C=CCC.CCC=C=O | 65.3 ± 0.4
C/C=C\C(=O)CCCC -> CCCCC1=CCCO1 | 70.3 ± 0.4
C/C=C\C(=O)CCCC -> CC=C=C(O)CCCC | 70.6 ± 0.4
C/C=C\C(=O)CCCC -> CCC[C@@H]1C(=O)[C@@H]1CC | 76.1 ± 2.0
C/C=C\C(=O)CCCC -> C=C[C@@H]1O[C@H]1CCCC | 82.5 ± 0.4
C[SiH](C)[C@@H]1[C@@H](N)C1(C)C -> C[SiH](C)CC(C)(C)C=N | 55.3 ± 2.1
C[SiH](C)[C@@H]1[C@@H](N)C1(C)C -> C[SiH](C)[C-]1C([NH3+])C1(C)C | 68.9 ± 0.6
C[SiH](C)[C@@H]1[C@@H](N)C1(C)C -> CC(C)/C(=C/N)[SiH](C)C | 70.8 ± 2.1
C=NC=O.FC1OCO1 -> O/C=N\C[C@H]1O[C@H](F)O1 | 43.6 ± 0.6
C=NC=O.FC1OCO1 -> O/C=N\CC1(F)OCO1 | 44.0 ± 0.7
C=NC=O.FC1OCO1 -> C/N=C\OC1(F)OCO1 | 60.3 ± 0.7
CCC(C=O)C(=S)C(C)=O -> CCC1=COC(C)(O)C1=S | 34.7 ± 0.7
CCC(C=O)C(=S)C(C)=O -> CCC1[C-]2[S+]3OC1OC23C | 46.5 ± 0.7
CCC(C=O)C(=S)C(C)=O -> C=C1O[C@@H](O)[C@@H](CC)C1=S | 47.7 ± 0.7
CCC(C=O)C(=S)C(C)=O -> CC/C(=C/O)C(=S)C(C)=O | 63.5 ± 0.8
NCC1(N=O)C=CCC(F)=N1 -> C=N.O/N=C1\C=CCC(F)=N1 | 25.8 ± 0.8
NCC1(N=O)C=CCC(F)=N1 -> NC[C@@]12N=C(F)C=C[C@@H]1N2O | 29.9 ± 0.8
NCC1(N=O)C=CCC(F)=N1 -> C=N.O=NC1=CCCC(F)=N1 | 51.9 ± 0.8
NCC1(N=O)C=CCC(F)=N1 -> C=N.O=NC1=NC(F)CC=C1 | 53.5 ± 0.8
NCC1(N=O)C=CCC(F)=N1 -> O=N[C@@]12CN[C@@H]1CCC(F)=N2 | 75.7 ± 0.8
C=C(C)NC=N.O=C=NC#CO -> CC(C)(NC=N)OC#CN=C=O | 19.4 ± 0.8
C=C(C)NC=N.O=C=NC#CO -> C=C(C)NC(=N)C(O)=C=NC=O | 55.4 ± 0.8
C[C@@H]1C[C@H](OC#N)O1 -> CC1C=CO1.N=C=O | 30.7 ± 0.6
C[C@@H]1C[C@H](OC#N)O1 -> C=CC.N#COC=O | 54.1 ± 0.6
C[C@@H]1C[C@H](OC#N)O1 -> CC(CC=O)OC#N | 60.7 ± 0.6
C[C@@H]1C[C@H](OC#N)O1 -> C=COC#N.CC=O | 68.9 ± 0.6
Brc1ccncn1.C=C=CCCP -> C=C1[C@@H]2N=C[C@@H](C(Br)=N2)[C@@H]1CCP | 24.7 ± 0.9
Brc1ccncn1.C=C=CCCP -> C=C1[C@@H]2C=C(Br)N(C=N2)[C@@H]1CCP | 34.3 ± 1.0
Brc1ccncn1.C=C=CCCP -> PCC/C=C\Cc1nccc(Br)n1 | 63.7 ± 2.2